Computed reactions, easiest found (electronic energies, gas phase; reactants and products apart; closed-shell steps only)

Reactions of C/C=C\C#CCl.CNC(F)C=O
  CN[C@H](F)[C@H]1O[C@@H](C)C=C=C1Cl   activation energy 1.35 ± 0.04 eV   reaction energy -0.16 ± 0.04 eV
  CN[C@H](F)[C@@H]1O[C@@H](C)C=C=C1Cl   activation energy 1.37 ± 0.04 eV   reaction energy -0.13 ± 0.04 eV
  CN[C@H](F)[C@H]1OC(Cl)=C=C[C@@H]1C   activation energy 1.46 ± 0.04 eV   reaction energy -0.43 ± 0.04 eV


Reactions of CC=C=C=CC(N)C(C)(C)F
  C=C(C)C(N)C=C=C=CC.F   activation energy 2.42 ± 0.03 eV   reaction energy 0.82 ± 0.03 eV
  CC=C=C1CC(C(C)(C)F)N1   activation energy 4.81 ± 0.03 eV   reaction energy 0.00 ± 0.03 eV


Reactions of CC1C/C(=C(/O)Cl)B1O
  CC1CC(=C=O)B1O.Cl   activation energy 1.80 ± 0.03 eV   reaction energy 0.18 ± 0.03 eV
  C=CC/C(BO)=C(/O)Cl   activation energy 2.02 ± 0.03 eV   reaction energy -0.03 ± 0.03 eV
  C[C@H]1C[C@H](C(=O)Cl)B1O   activation energy 2.04 ± 0.03 eV   reaction energy -0.76 ± 0.03 eV
  C[C@H]1C[C@@H](C(=O)Cl)B1O   activation energy 2.08 ± 0.03 eV   reaction energy -0.79 ± 0.03 eV
  CCC/C(B=O)=C(/O)Cl   activation energy 2.35 ± 0.03 eV   reaction energy -0.70 ± 0.03 eV


Reactions of CC(O)SCO.ClCOC1=CC1
  C[C@H](O[C@@H]1C[C@H]1OCCl)SCO   activation energy 2.17 ± 0.04 eV   reaction energy -1.63 ± 0.04 eV
  C[C@H](O[C@H]1C[C@@H]1OCCl)SCO   activation energy 2.18 ± 0.04 eV   reaction energy -1.69 ± 0.04 eV
  OCSC(O)CCC[C]OCCl   activation energy 3.39 ± 0.04 eV   reaction energy -0.56 ± 0.04 eV


Reactions of OCC[C@H]1CC[C@]12CCN2
  C=C.N=C1CCC1CCO   activation energy 2.69 ± 0.09 eV   reaction energy 0.41 ± 0.03 eV
  C=C[C@H]1CC[C@]12CCN2.O   activation energy 3.20 ± 0.03 eV   reaction energy 0.63 ± 0.03 eV
  CCC(CCO)C1=NCC1   activation energy 3.88 ± 0.03 eV   reaction energy -0.37 ± 0.03 eV
  OCCCCCC1=NCC1   activation energy 3.95 ± 0.03 eV   reaction energy -0.31 ± 0.03 eV


Reactions of C[C@H](CBr)[C@@H](C)P(C)C
  Br.C=C(C)C(C)P(C)C   activation energy 2.40 ± 0.03 eV   reaction energy 0.80 ± 0.03 eV
  C=PC.CCC(C)CBr   activation energy 4.35 ± 0.03 eV   reaction energy 1.24 ± 0.03 eV